Calculated reaction energies (electronic energies, gas phase; reactants and products apart; closed-shell steps only; from a machine-learned potential)

# CN.CN(C)/C=C/O

| product | reaction energy (eV) | kind |
|---|---|---|
| CNC(O)CN(C)C | -0.95 ± 0.02 | addition |
| CNC(CO)N(C)C | -0.84 ± 0.02 | addition |
| C[NH+](C)[CH-]C(O)CN | +1.06 ± 0.02 | addition |
| CN/C(=C\O)N(C)C.[H][H] | +0.49 ± 0.03 |  |

# CC(=O)O.CP(C)/C=C/O

| product | reaction energy (eV) | kind |
|---|---|---|
| CP(C)C(C=O)C(C)(O)O | -0.30 ± 0.03 | addition |
| CC(=O)OC(O)CP(C)C | -0.78 ± 0.03 | addition |
| CP(C)/C=C/OC(C)(O)O | +0.16 ± 0.03 | addition |
| CC(=O)OC(CO)P(C)C | -0.37 ± 0.03 | addition |
| CC(=O)C(C(O)O)P(C)C | -0.44 ± 0.03 |  |
| C[C@@H](O)O[C@@H](C=O)P(C)C | +0.32 ± 0.03 | addition |

# C=CC1CN=NC1=O

| product | reaction energy (eV) | kind |
|---|---|---|
| O=C=NN1CC=CC1 | +0.08 ± 0.02 | [3,3] sigmatropic shift |
| C=NN1CC=CC1=O | -0.55 ± 0.02 | [3,3] sigmatropic shift |
| O=C1C2C=NN1CC2 | +0.06 ± 0.02 |  |
| C/C=C\C=N/N=C=O | -0.13 ± 0.02 |  |
| C#C.OC1=CCN=N1 | +1.92 ± 0.02 | loss of acetylene |
| C1=C2CN=NC2OC1 | +0.63 ± 0.02 |  |
| C=CC1C=NN=C1O | -0.06 ± 0.02 | [1,5] hydrogen shift |

# C=C1NCC(=C)C(=O)S1

| product | reaction energy (eV) | kind |
|---|---|---|
| O=C=C1CCC(=S)NC1 | -0.32 ± 0.03 | [3,3] sigmatropic shift |
| C=C=NCC(=C)C(O)=S | +0.92 ± 0.03 |  |
| C=C1CN=C(C)SC1=O | -0.50 ± 0.03 | [1,3] hydrogen shift |
| C=C=C(O)SC(=C)N=C | +2.14 ± 0.03 |  |
| C=C1SC(=O)C2(C)CN12 | +0.15 ± 0.03 |  |

# C=C(O)C(N)=O.COCC(S)Br

| product | reaction energy (eV) | kind |
|---|---|---|
| COC[C@@H](Br)S[C@](C)(O)C(N)=O | -0.92 ± 0.04 | addition |
| COC[C@@H](Br)SC[C@H](O)C(N)=O | -0.80 ± 0.04 | addition |
| N/C(O)=C(/O)CCOCC(S)Br | +0.22 ± 0.04 | addition |

# CC/C(Cl)=N/C.N=C(O)CO

| product | reaction energy (eV) | kind |
|---|---|---|
| CCC(Cl)(NC)NC(=O)CO | -1.06 ± 0.03 | addition |
| C=N[C@@](Cl)(CC)[C@@](N)(O)CO | -0.09 ± 0.03 | addition |
| CCC(Cl)(NC)N/C(O)=C/O | -0.04 ± 0.03 | addition |
| CCC(Cl)N(C)OC(=N)CO | +1.06 ± 0.03 | addition |

# CN(C)/C(Cl)=C/N

| product | reaction energy (eV) | kind |
|---|---|---|
| C[NH+](C)/C(Cl)=[C-]/N | +2.29 ± 0.02 | [1,3] hydrogen shift |
| CN(/C=C/N)CCl | 0.00 ± 0.02 |  |

# C/C=C/O.C=CC=C

| product | reaction energy (eV) | kind |
|---|---|---|
| C[C@@H]1CC=CC[C@H]1O | -1.83 ± 0.01 | [4+2] cycloaddition |
| C=C[C@@H](C)[C@H](C)C=O | -1.24 ± 0.01 | addition |
| C=CCCC(C)C=O | -1.24 ± 0.01 | addition |
| C=C[C@@H](C)[C@@H](C)C=O | -1.25 ± 0.01 | addition |
| C=CCCO/C=C/C | -0.53 ± 0.01 | addition |

# CCC(CCC(C)C)N[SiH3]

| product | reaction energy (eV) | kind |
|---|---|---|
| CC/C=C\CC(C)C.N[SiH3] | +0.71 ± 0.03 |  |
| CCC(=N)CCC(C)C.[SiH4] | +1.46 ± 0.03 |  |
| C/C=C\CCC(C)C.N[SiH3] | +0.73 ± 0.03 |  |
| CC/C=N\[SiH3].CCC(C)C | +1.01 ± 0.03 |  |
| C.CC[C@@]1(N[SiH3])CC[C@H]1C | +0.91 ± 0.03 | loss of methane |

# NN.O/C=C\C1CCC1

| product | reaction energy (eV) | kind |
|---|---|---|
| NNC(O)CC1CCC1 | -1.10 ± 0.03 | addition |
| NNC(CO)C1CCC1 | -0.88 ± 0.03 | addition |

# CO.O/C=C/Cl

| product | reaction energy (eV) | kind |
|---|---|---|
| COC(O)CCl | -1.13 ± 0.02 | addition |
| CO/C=C/Cl.O | -0.23 ± 0.02 |  |

# C=CC/C=C/C(=C)N

| product | reaction energy (eV) | kind |
|---|---|---|
| NC1=C[C@@H]2C[C@@H]2CC1 | -0.53 ± 0.02 |  |
| C=C[C@@H]1C[C@H]1C(=C)N | +0.35 ± 0.02 |  |
| C=C(N)/C=C/C1CC1 | +0.18 ± 0.02 |  |
| C=CCCC1CC1=N | +0.94 ± 0.02 |  |